Calculated reaction energies (gas phase, electronic energies; products apart; closed-shell steps only; ±2 kJ/mol)

Cl[C@@H]1CCC[C@@H:3]1[CH2:2][Cl:1] → ClC1CCC[C:3]1=[CH2:2].[ClH:1] (loss of hydrogen chloride): broken Cl1–C2, C3–H4; formed Cl1–H4; ΔE = +78 kJ/mol

C[C:1](=[S:2])[SiH:3]1CCC1 → C[CH:1]1[S:2][Si:3]12CCC2 (rearrangement): broken Si3–H4; formed C1–H4, S2–Si3; ΔE = -83 kJ/mol

CC(=[S:1])[SiH:2]1CCC1 → CC([SH:1])=[Si:2]1CCC1 ([1,3] hydrogen shift): broken Si2–H3; formed S1–H3; ΔE = +83 kJ/mol

C1C[SiH](C([CH3:1])=[S:2])C1 → C1C[SiH](C(=[CH2:1])[SH:2])C1 ([1,3] hydrogen shift): broken C1–H3; formed S2–H3; ΔE = +4 kJ/mol

CC(=S)[SiH:1]1[CH2:2][CH2:3][CH2:4]1 → CC(=S)[SiH:1]=[CH2:4].[CH2:2]=[CH2:3] (retro-[2+2] cycloaddition): broken Si1–C2, C3–C4; ΔE = +200 kJ/mol

C1C[CH2:4][SiH:3]1C([CH3:1])=[S:2] → C(C[CH3:4])[SiH:3]1C(=[CH2:1])[S:2]1 (rearrangement): broken C1–H5, Si3–C4; formed S2–Si3, C4–H5; ΔE = -40 kJ/mol

CC(=S)[SiH]1[CH2:1][CH2:2][CH2:3]1 → CC(=S)[SiH]([CH3:1])[CH:3]=[CH2:2] (rearrangement): broken C1–C2, C3–H4; formed C1–H4; ΔE = -19 kJ/mol

ClC[C:4]1=C([O:3][CH2:2][CH3:1])CCO1 → ClC[CH:4]1OCCC1=[O:3].[CH2:1]=[CH2:2] (loss of ethylene): broken C1–H5, C2–O3; formed C4–H5; ΔE = +24 kJ/mol

CCOC1=C(CCl)[O:1]C[CH2:2]1 → CCOC1=C(CCl)[OH+:1]C[CH-:2]1 (hydrogen shift): broken C2–H3; formed O1–H3; ΔE = +288 kJ/mol